[R]C=CC(=O)OC with hydrogen bromide (addition): computed barriers for 15 substituents R (electronic energies, gas phase; relative to separate molecules; lowest routes found)

R = trifluoromethoxy: Br.COC(=O)/C=C/OC(F)(F)F → COC(=O)C(Br)COC(F)(F)F

| R | barrier (kcal/mol) | reaction energy (kcal/mol) |
|---|---|---|
| trimethylsilyl | 34.7 ± 0.8 | -17.5 ± 0.8 |
| H | 39.3 ± 0.5 | -19.3 ± 0.5 |
| tert-butyl | 40.1 ± 0.8 | -13.6 ± 0.8 |
| carboxy | 40.8 ± 0.7 | -18.5 ± 0.7 |
| chloromethyl | 41.0 ± 0.7 | -18.7 ± 0.7 |
| aminomethyl | 41.5 ± 0.6 | -17.2 ± 0.7 |
| 2-oxopropyl | 41.6 ± 0.8 | -17.4 ± 0.8 |
| phenyl | 42.0 ± 0.9 | -14.7 ± 0.9 |
| methylsulfinyl | 43.2 ± 0.7 | -17.6 ± 0.7 |
| difluoromethyl | 43.2 ± 0.7 | -19.8 ± 0.7 |
| 4-fluorophenyl | 43.5 ± 1.0 | -13.4 ± 1.0 |
| propynyl | 43.7 ± 0.8 | -14.2 ± 0.8 |
| 4-chlorophenyl | 43.8 ± 1.0 | -13.8 ± 1.0 |
| 2-furyl | 45.5 ± 0.9 | -11.5 ± 0.9 |
| trifluoromethoxy | 48.4 ± 2.2 | -15.9 ± 0.9 |